Lowest calculated barriers found (gas phase, electronic energies; reactants and products apart; closed-shell steps only; from a machine-learned potential)

reaction, barrier, reaction energy (kcal/mol)
CC(=C=CB1NC1(C)C)CP>>C=C(C)B(N)C=C=C(C)CP,39.8 ± 0.8,-34.3 ± 0.8
CC(=C=CB1NC1(C)C)CP>>CC(C)=NB1C=C1C(C)CP,56.4 ± 0.9,-17.6 ± 0.8
CC(=C=CB1NC1(C)C)CP>>CC1=C(CB2NC2(C)C)PC1,66.0 ± 0.8,-14.9 ± 0.8
BC(CC)C(=C)Br>>BC/C(Br)=C\CC,2.4 ± 0.5,-1.5 ± 0.5
BC(CC)C(=C)Br>>BBr.C=C=CCC,21.5 ± 0.5,10.7 ± 0.6
BC(CC)C(=C)Br>>BC(=C=C)CC.Br,57.0 ± 0.5,22.9 ± 0.6
C/N=C/OCl.CC(N)(S)Br>>CN[C@@H](OCl)S[C@@](C)(N)Br,31.6 ± 0.8,-13.0 ± 0.7
C=C(C(=O)Cl)N1COC1=O>>C=NC(=C)C(=O)Cl.O=C=O,39.5 ± 0.7,-7.8 ± 0.7
C=C(C(=O)Cl)N1COC1=O>>C=C(N=C=O)C(=O)Cl.C=O,45.7 ± 0.7,13.9 ± 0.7
OCC1CCCNC1>>C=C1CCCNC1.O,74.0 ± 0.6,11.1 ± 0.6
OCC1CCCNC1>>C=CCC(CN)CO,76.8 ± 0.6,16.4 ± 0.6
OCC1CCCNC1>>OCC1CC[CH-][NH2+]C1,88.2 ± 0.6,60.2 ± 0.6
OCC1CCCNC1>>C1CCNCC1.C=O,95.3 ± 0.6,19.8 ± 0.6
OCC1CCCNC1>>C=NCC(CC)CO,110.3 ± 0.6,14.3 ± 0.6
OCC1CCCNC1>>OC1CCCCNC1,111.9 ± 0.6,1.8 ± 0.6
O=C(S)SC1CCC1=O>>O=C1CCC1SC(O)=S,34.0 ± 0.6,6.8 ± 0.6
O=C(S)SC1CCC1=O>>O=C1CCC1S.O=C=S,36.9 ± 0.6,-2.1 ± 0.6
O=C(S)SC1CCC1=O>>OC1(S)OC2=C(CC2)S1,57.7 ± 0.7,37.8 ± 0.6
O=C(S)SC1CCC1=O>>O=CC1(SC(=O)S)CC1,71.6 ± 0.6,6.6 ± 0.6
O=C(S)SC1CCC1=O>>O=C(S)SC1CC=C1O,82.6 ± 0.6,15.0 ± 0.6
CSC=C=S>>C=[S+]/C=C/[S-],42.2 ± 0.4,18.7 ± 0.4
CSC=C=S>>C#CS.C=S,51.3 ± 0.4,41.2 ± 0.4
CSC=C=S>>CSC1=CS1,55.2 ± 2.0,25.7 ± 0.4
CSC=C=S>>C=C=S.C=S,70.2 ± 0.4,25.5 ± 0.3
C=C1CCC=CCC1>>C=CC1CCC(=C)C1,42.4 ± 0.5,1.5 ± 0.3
C=C1CCC=CCC1>>C=C1CC[C@@H]2C[C@H]2C1,74.0 ± 0.3,31.3 ± 0.3
C=C1CCC=CCC1>>C[C@@]12CCC=C[C@@H]1C2,74.7 ± 2.0,-0.1 ± 0.3
CNC1CC1=N.O=C1CC(S)C1>>C[C@@H](S)CC(=O)N(C)[C@@H]1CC1=N,46.0 ± 0.8,-42.9 ± 0.8
C=C(C)SC(=C)C#CCl>>C=C=C=C(Cl)CC(C)=S,26.1 ± 0.6,-3.1 ± 0.6
C=N[C@@]1(NC)O[C@H]1C=O>>CNC1=NCOC=CO1,15.4 ± 0.7,-20.9 ± 0.6
C=N[C@@]1(NC)O[C@H]1C=O>>C=N/C(=N\C)C(O)C=O,21.3 ± 0.6,-16.8 ± 0.6
C=N[C@@]1(NC)O[C@H]1C=O>>C/N=C(/NC)OC=C=O,39.2 ± 0.7,-4.5 ± 0.6
C=N[C@@]1(NC)O[C@H]1C=O>>C/N=C1\OC1C=O.C=N,54.0 ± 0.6,25.3 ± 0.6
C=N[C@@]1(NC)O[C@H]1C=O>>C=NC1(NC)O/C1=C/O,75.3 ± 0.7,18.2 ± 0.6
CN(C)BO.C[SiH](O)PO>>C[NH+](C)[BH-](O)O[SiH](C)PO,17.5 ± 0.7,-20.9 ± 0.7
CN(C)BO.C[SiH](O)PO>>CN(C)B(O)O.C[SiH](O)P,42.4 ± 0.7,-30.7 ± 0.7